Loss of chloromethane: 8 computed examples (gas phase, no zero-point energy; closed-shell steps only)

barrier in kJ/mol
- COC(Cl)(CCC#N)OC → CCl.COC(=O)CCC#N: 248 ± 3
- COC(C)(Cl)OC → CCl.COC(C)=O: 255 ± 2
- COC(Cl)(Cc1cccs1)OC → CCl.COC(=O)Cc1cccs1: 258 ± 4
- COC(O)(Cl)C=O → CCl.O=CC(=O)O: 263 ± 2
- COCC(Cl)(OC)OC → CCl.COCC(=O)OC: 268 ± 3
- C#CCC(Cl)(OC)OC → C#CCC(=O)OC.CCl: 270 ± 3
- C/C=N\N(CF)CCl → C=C/N=N/CF.CCl: 298 ± 9
- COC(CCl)(Cc1ccc(C)cc1)OC → CCl.COC(=Cc1ccc(C)cc1)OC: 459 ± 5